Calculated relative energies of isomers, kJ/mol (gas phase, electronic energies; best shapes found; from a machine-learned potential, ±3 kJ/mol)

CC1=C(CN=C=O)PC1 < C=C1P2CC1(C)OC2=N < C=C1PCC1(C)OC#N < C=C1P2CC1(C)O[C]N2
0, 40, 95, 131